Isomers, calculated energies in kcal/mol (electronic energies, gas phase; best shapes found; from a machine-learned potential)

isomer,energy
CC(=O)CNC(=S)NC(C)(C)C,0.0
C=C(O)CNC(=S)NC(C)(C)C,15.0 ± 0.8
CC(=O)CN/C(S)=N\C(C)(C)C,20.4 ± 0.8
CC(=O)C/N=C(\[S-])[NH2+]C(C)(C)C,22.2 ± 0.8
CC(C)(C)NC(=S)N1CC1(C)O,24.7 ± 0.8
CC(=O)C[NH2+]/C([S-])=N/C(C)(C)C,26.1 ± 0.8
C=C(C)OSC(=N)NC(C)(C)C,37.9 ± 0.8

---

isomer,energy
C=C/C=C(\C)N=C,0.0
C=NC(=C)/C=C/C,0.6 ± 0.5
C/C=C/C1=NCC1,1.3 ± 0.5
C=NC1=CC(C)C1,9.4 ± 0.5
C#[N+][C-](C)/C=C/C,25.8 ± 0.5

---

isomer,energy
C=C=C(C)/C=C/F,0.0
C#C/C(C)=C\CF,1.5 ± 0.5
C=CC(C)=C=CF,3.3 ± 0.5

---

isomer,energy
N#CC(=O)Cl,0.0
O=C1N=C1Cl,33.6 ± 0.3
O=C=C=NCl,61.8 ± 0.3